Computed reactions, easiest found (gas phase, electronic energies; products apart; closed-shell steps only)

C=C(S)[C@H](C)[C@H](C)Br
→ CC(=S)[C@H](C)[C@H](C)Br: activation energy 234 ± 2 kJ/mol, ΔE -17 ± 2 kJ/mol
→ C[C@@H]([C@H]1CS1)[C@H](C)Br: activation energy 245 ± 9 kJ/mol, ΔE -11 ± 2 kJ/mol
→ C=C=S.CCC(C)Br: activation energy 348 ± 2 kJ/mol, ΔE 101 ± 2 kJ/mol